Reactions found by calculation (gas phase, no zero-point energy; relative to the pair in contact; products in contact; machine-learned potential, ±3 kJ/mol)

C#CC[CH2:1][Br:2].C=[N+]([O-])[O-:3] → C#CC[CH2:1][O:3][N+](=C)[O-].[Br-:2] (substitution at carbon): broken C1-Br2; formed C1-O3; reaction energy -41 kJ/mol, barrier 79 kJ/mol

C#CC[CH2:1][Br:2].[O-][N+]([O-])=[CH2:3] → C#CC[CH2:1][CH2:3][N+](=O)[O-].[Br-:2] (substitution at carbon): broken C1-Br2; formed C1-C3; reaction energy -166 kJ/mol, barrier 90 kJ/mol

BrCCC#[CH:1].[O-][N+]([O-])=[CH2:2] → BrCCC#[C-:1].O=[N+]([O-])[CH3:2] (hydrogen transfer between molecules): broken C1-H3; formed H3-C2; reaction energy 65 kJ/mol, barrier 91 kJ/mol

C[C:1](C=O)=[O:2].S([CH3:3])[O-:4] → C[C:1](C=O)([OH:2])[O:4]S[CH2-:3] (addition): broken C3-H5; formed C1-O4, O2-H5; reaction energy 37 kJ/mol, barrier 90 kJ/mol

C[S:4][O-].O=C([CH3:1])[CH:2]=[O:3] → C[S:4](=O)[CH:2](C([O-])=[CH2:1])[OH:3] (addition): broken C1-H5; formed C2-S4, O3-H5; reaction energy -5 kJ/mol, barrier 92 kJ/mol

CC([CH2:1]Oc1ccccc1)=[O:2].[Cl-] → C/C(=[CH:1]\Oc1ccccc1)[OH:2].[Cl-] (hydrogen shift, carried by another molecule): broken C1-H3; formed O2-H3; reaction energy 5 kJ/mol, barrier 144 kJ/mol

C=C(C)[CH2:1]C(=O)SC.[O-][N+]([O-])=[CH2:2] → C=C(C)/[CH:1]=C(\[O-])SC.O=[N+]([O-])[CH3:2] (hydrogen transfer between molecules): broken C1-H3; formed H3-C2; reaction energy -36 kJ/mol, barrier 51 kJ/mol

C=C(C)CC(=O)[S:1]C.C=[N+:2]([O-])[O-:3] → C=C(C)CC(=O)[S:1](C)=[O:3].C=[N:2][O-] (substitution at oxygen): broken N2-O3; formed S1-O3; reaction energy 57 kJ/mol, barrier 237 kJ/mol

C=C(C)CC(=O)[S:1]C.[O-][N+:3]([O-])=[CH2:2] → C=C(C)CC(=O)[S+:1](C)[CH2-:2].O=[N:3][O-] (substitution at carbon): broken C2-N3; formed S1-C2; reaction energy 127 kJ/mol, barrier 254 kJ/mol